Calculated reactions, lowest barriers found (gas phase, no zero-point energy; relative to separate molecules; products apart, ions in contact)

CBC.N#Cc1ccccn1
- CB(C)C1C=NC(C#N)=CC1: reaction energy -0.09 ± 0.03 eV   barrier 0.94 ± 0.03 eV  (addition)
- C[BH-]1N=C(C)c2cccc[n+]21: reaction energy -2.07 ± 0.03 eV   barrier 1.19 ± 0.03 eV
- CB(C)C1C=CCC(C#N)=N1: reaction energy -0.10 ± 0.03 eV   barrier 1.69 ± 0.03 eV  (addition)
- CB(C)N=C=C1CC=CC=N1: reaction energy -0.18 ± 0.03 eV   barrier 1.72 ± 0.03 eV  (addition)
- CB(C)C1C=CNC(C#N)=C1: reaction energy -0.21 ± 0.03 eV   barrier 2.43 ± 0.03 eV  (addition)
- CB(C)C1C=CC=NC1=C=N: reaction energy +0.92 ± 0.03 eV   barrier 2.59 ± 0.03 eV  (addition)

* * *

CCO.O=[N+]([O-])c1ccccn1
- CCOc1ccccn1.O=NO: reaction energy -0.51 ± 0.04 eV   barrier 1.72 ± 0.04 eV
- CC[OH+]c1ccccn1.O=N[O-]: reaction energy +2.00 ± 0.04 eV   barrier 2.35 ± 0.04 eV  (substitution at carbon)
- CC[O-].O=[N+](O)c1ccccn1: reaction energy +2.33 ± 0.09 eV   barrier 2.57 ± 0.10 eV  (hydrogen transfer between molecules)
- C[C@@H](O)[C@H]1C=CCC([N+](=O)[O-])=N1: reaction energy +0.09 ± 0.04 eV   barrier 2.99 ± 0.04 eV  (addition)

* * *

CCO.NC(=O)c1ccccn1
- CCOC(N)(O)c1ccccn1: reaction energy +0.18 ± 0.04 eV   barrier 1.59 ± 0.04 eV  (addition)
- CCOC1C=C(C(N)=O)N=CC1: reaction energy +0.70 ± 0.04 eV   barrier 2.73 ± 0.04 eV  (addition)
- CCO[C@@H]1C=C[C@@H](C(N)=O)N=C1: reaction energy +0.99 ± 0.04 eV   barrier 2.80 ± 0.04 eV  (addition)
- CCOC1(C(N)=O)CC=CC=N1: reaction energy +0.75 ± 0.04 eV   barrier 2.83 ± 0.04 eV  (addition)
- C[C@@H](O)[C@H]1C=CCC(C(N)=O)=N1: reaction energy +0.22 ± 0.04 eV   barrier 2.92 ± 0.04 eV  (addition)

* * *

CCO.CP(C)c1ccccn1
- CCOC1C=CC=C(P(C)C)N1: reaction energy +0.40 ± 0.04 eV   barrier 1.83 ± 0.04 eV  (addition)
- CCO[C@@H]1C=CC=N[C@H]1P(C)C: reaction energy +0.74 ± 0.04 eV   barrier 2.89 ± 0.04 eV  (addition)
- CCO[C@@H]1C=C[C@@H](P(C)C)N=C1: reaction energy +0.75 ± 0.04 eV   barrier 2.89 ± 0.04 eV  (addition)
- C[C@@H](O)[C@@]1(P(C)C)C=CCC=N1: reaction energy +0.19 ± 0.04 eV   barrier 3.01 ± 0.10 eV  (addition)
- CCOC1C=NC(P(C)C)=CC1: reaction energy +0.68 ± 0.04 eV   barrier 3.09 ± 0.04 eV  (addition)
- C[C@@H](O)[C@@H]1C=CCC(P(C)C)=N1: reaction energy +0.17 ± 0.04 eV   barrier 3.12 ± 0.04 eV  (addition)
- CP(C)C1=NCC=CC1CCO: reaction energy +0.48 ± 0.04 eV   barrier 3.35 ± 0.04 eV  (addition)

* * *

C#CCc1ccccn1.CCO
- C=C(Cc1ccccn1)OCC: reaction energy -1.52 ± 0.04 eV   barrier 2.05 ± 0.04 eV  (addition)
- CCO/C=C/Cc1ccccn1: reaction energy -1.37 ± 0.04 eV   barrier 2.23 ± 0.04 eV  (addition)
- C#CCC1=NC(OCC)C=CC1: reaction energy +0.57 ± 0.04 eV   barrier 2.53 ± 0.04 eV  (addition)
- C#CCC1(OCC)CC=CC=N1: reaction energy +0.52 ± 0.04 eV   barrier 2.80 ± 0.04 eV  (addition)
- C#CCC1=CCC(OCC)C=N1: reaction energy +0.74 ± 0.04 eV   barrier 3.05 ± 0.04 eV  (addition)
- C#CCC1=NCC=C[C@@H]1[C@H](C)O: reaction energy +0.26 ± 0.04 eV   barrier 3.06 ± 0.04 eV  (addition)
- C#CCC1=NC(CCO)C=CC1: reaction energy +0.39 ± 0.04 eV   barrier 3.16 ± 0.04 eV  (addition)
- C=C(Cc1ccccn1)C(C)O: reaction energy -1.75 ± 0.04 eV   barrier 3.24 ± 0.09 eV  (addition)

* * *

Brc1ccccn1.C=[O+][O-]
- BrC1=CC=CC2OOCN12: reaction energy -1.27 ± 0.03 eV   barrier -0.12 ± 0.03 eV  ([3+2] cycloaddition)
- BrC1=NC=C[C@@H]2OOC[C@H]12: reaction energy -1.55 ± 0.03 eV   barrier 0.19 ± 0.03 eV  (cycloaddition)
- BrC1=C[C@@H]2OOC[C@@H]2C=N1: reaction energy -1.33 ± 0.03 eV   barrier 0.31 ± 0.03 eV  ([3+2] cycloaddition)
- Br[C@@]12COO[C@@H]1C=CC=N2: reaction energy -1.46 ± 0.03 eV   barrier 0.40 ± 0.03 eV  ([3+2] cycloaddition)